Calculated start, saddle point and product (electronic energies, gas phase; ±0.7 kcal/mol)

CC(=O)/C=C\CCO.C[S-] → C/C([O-])=C/C=C\CO.CS (hydrogen transfer between molecules)

Reactant (Å):
C -0.530 -0.411 0.886
C -1.561 0.196 0.289
C -1.508 1.574 -0.277
O -1.169 2.532 0.393
C -1.837 1.685 -1.734
C 0.824 0.181 1.090
C 1.293 0.091 2.531
O 1.374 -1.254 3.011
H -0.665 -1.437 1.210
H -2.470 -0.365 0.098
H -0.970 1.264 -2.272
H -1.991 2.727 -2.001
H -2.710 1.081 -1.985
H 0.834 1.225 0.784
H 1.542 -0.326 0.434
H 2.266 0.580 2.628
H 0.598 0.594 3.201
H 1.854 -1.754 2.347
C 0.952 -1.651 -2.168
S 1.368 0.094 -2.507
H 0.809 -1.839 -1.097
H 1.748 -2.316 -2.511
H 0.029 -1.948 -2.670

Transition state (Å), 13.3 kcal/mol above it:
C -0.248 -0.880 0.486
C -1.449 -0.262 0.178
C -1.793 1.133 0.136
O -1.093 2.083 0.492
C -3.158 1.458 -0.465
C 1.059 -0.434 0.817
C 1.393 0.769 1.648
O 1.331 0.497 3.069
H -0.292 -1.956 0.322
H -2.233 -0.928 -0.159
H -3.001 1.851 -1.470
H -3.628 2.241 0.127
H -3.815 0.593 -0.529
H 1.637 -0.053 -0.407
H 1.728 -1.270 1.040
H 2.411 1.092 1.406
H 0.700 1.578 1.453
H 1.517 -0.438 3.163
C 1.760 -1.427 -2.374
S 2.418 0.167 -1.817
H 1.186 -1.880 -1.559
H 2.563 -2.111 -2.652
H 1.091 -1.305 -3.225

Product (Å), at -1.9 kcal/mol:
C -0.114 -1.421 0.654
C -1.287 -0.738 0.164
C -1.435 0.594 -0.210
O -0.568 1.523 -0.158
C -2.784 0.999 -0.789
C 0.983 -1.002 1.333
C 1.204 0.330 1.960
O 1.380 0.188 3.394
H -0.106 -2.485 0.418
H -2.123 -1.387 -0.073
H -2.637 1.374 -1.803
H -3.190 1.822 -0.198
H -3.503 0.180 -0.806
H 1.051 1.523 -0.981
H 1.762 -1.736 1.524
H 2.129 0.790 1.613
H 0.384 1.004 1.733
H 0.647 -0.359 3.681
C 1.607 -0.262 -2.406
S 2.159 1.336 -1.756
H 1.322 -0.911 -1.582
H 2.437 -0.708 -2.953
H 0.762 -0.134 -3.078

Changing bonds at start, saddle and product (Å; atoms numbered as listed): C6-H14 1.10, 1.41, 3.43; H14-S20 4.70, 1.63, 1.37


O=C(/C=C/Cl)CC(F)F → F.O=C(/C=C/F)/C=C/Cl (loss of hydrogen fluoride)

Reactant (Å):
C -0.788 2.275 -1.240
C 0.096 1.380 -0.804
C -0.366 0.251 0.039
O -1.523 0.119 0.380
C 0.708 -0.716 0.487
Cl -0.358 3.613 -2.215
C 0.134 -1.975 1.078
F 1.137 -2.698 1.648
F -0.397 -2.740 0.091
H -1.839 2.206 -0.999
H 1.145 1.458 -1.055
H 1.361 -0.980 -0.346
H 1.324 -0.215 1.237
H -0.636 -1.799 1.824

Transition state (Å), 63.4 kcal/mol above it:
C -0.704 2.452 -1.010
C 0.147 1.502 -0.625
C -0.382 0.286 0.039
O -1.573 0.113 0.235
C 0.629 -0.723 0.420
Cl -0.201 3.895 -1.783
C 0.174 -1.796 1.217
F 1.009 -2.427 1.987
F 0.143 -2.923 -0.247
H -1.768 2.362 -0.855
H 1.211 1.600 -0.787
H 0.518 -1.773 -0.442
H 1.666 -0.439 0.526
H -0.870 -1.948 1.450

Product (Å), at 17.7 kcal/mol:
C -0.684 2.321 -1.129
C 0.161 1.468 -0.550
C -0.379 0.317 0.210
O -1.573 0.114 0.339
C 0.634 -0.584 0.818
Cl -0.164 3.685 -2.015
C 0.232 -1.535 1.660
F 1.095 -2.346 2.257
F 0.166 -2.650 -1.575
H -1.755 2.195 -1.066
H 1.230 1.601 -0.620
H 0.144 -2.245 -0.748
H 1.687 -0.442 0.617
H -0.799 -1.717 1.928

Changing bonds at start, saddle and product (Å; atoms numbered as listed): C5-H12 1.09, 1.36, 2.34; C7-F9 1.36, 1.85, 3.42; F9-H12 2.53, 1.22, 0.92